Computed reactions, easiest found (electronic energies, gas phase; products apart; closed-shell steps only; machine-learned potential)

N#CCC(=O)/C=C/CF

| product | barrier (kcal/mol) | reaction energy (kcal/mol) | kind |
|---|---|---|---|
| C=C=NC(C=C=O)CF | 56 ± 1 | +33 ± 1 | [3,3] sigmatropic shift |
| N#C/C=C(O)\C=C\CF | 61 ± 1 | +3 ± 1 | [1,3] hydrogen shift |
| N#CCC(O)=C=CCF | 74 ± 1 | +26 ± 1 | [1,3] hydrogen shift |
| C=C=CC(=O)CC#N.F | 76 ± 1 | +21 ± 1 | loss of hydrogen fluoride |
| N#C[C@@H]1C(=O)C[C@@H]1CF | 79 ± 1 | +3 ± 1 |  |
| C=C=N.O=C=C=CCF | 83 ± 1 | +68 ± 1 |  |
| N=C=CC(=O)/C=C/CF | 84 ± 1 | +20 ± 1 |  |

---

C/C=C/C(=O)CCCO

| product | barrier (kcal/mol) | reaction energy (kcal/mol) | kind |
|---|---|---|---|
| C=CCO.CCC=C=O | 70 ± 1 | +34 ± 1 |  |
| C/C=C/C(=O)OCCC | 81 ± 1 | -13 ± 1 |  |
| C/C=C/C(=O)CC.C=O | 94 ± 1 | +18 ± 1 | loss of formaldehyde |

---

C=CC(=O)CO

| product | barrier (kcal/mol) | reaction energy (kcal/mol) | kind |
|---|---|---|---|
| C=CC(O)C=O | 48 ± 1 | +6 ± 1 |  |
| C=CC1(O)CO1 | 56 ± 1 | +21 ± 1 |  |
| OCC1=CCO1 | 57 ± 1 | +30 ± 1 | ring closure (ring of 4) |
| C/C=C(/O)C=O | 59 ± 1 | -4 ± 1 |  |
| C=O.CC=C=O | 60 ± 1 | +25 ± 1 | loss of formaldehyde |
| O=C1CCOC1 | 65 ± 1 | -6 ± 1 |  |
| C=C/C(O)=C\O | 70 ± 1 | +12 ± 1 | [1,3] hydrogen shift |
| O=C1CCC1O | 71 ± 1 | +4 ± 1 |  |
| CC1OCC1=O | 74 ± 1 | +10 ± 1 |  |
| C=C=C(O)CO | 75 ± 1 | +28 ± 1 | [1,3] hydrogen shift |
| C=CC(=O)C=O.[H][H] | 99 ± 1 | +31 ± 1 | loss of hydrogen |
| C=CC=O.C=O | 105 ± 1 | +25 ± 1 | loss of formaldehyde |

---

O=C(/C=C\Cl)CC1CO1

| product | barrier (kcal/mol) | reaction energy (kcal/mol) | kind |
|---|---|---|---|
| O=C(/C=C\Cl)/C=C/CO | 55 ± 1 | -11 ± 1 |  |
| O=CCCC(=O)/C=C\Cl | 59 ± 2 | -23 ± 1 |  |
| CC(=O)CC(=O)/C=C\Cl | 61 ± 2 | -28 ± 1 |  |
| OC(/C=C\Cl)=C/C1CO1 | 66 ± 1 | +10 ± 1 | [1,3] hydrogen shift |
| OC(/C=C\Cl)=C\C1CO1 | 67 ± 1 | +5 ± 1 | [1,3] hydrogen shift |

---

O=C(/C=C/C1CO1)CCCl

| product | barrier (kcal/mol) | reaction energy (kcal/mol) | kind |
|---|---|---|---|
| O=C/C=C\CC(=O)CCCl | 63 ± 2 | -21 ± 1 |  |
| O=C(C=C=CCO)CCCl | 74 ± 1 | 0 ± 1 |  |

---

CS(=O)(=O)CC(=O)/C=C\F

| product | barrier (kcal/mol) | reaction energy (kcal/mol) | kind |
|---|---|---|---|
| C=S(C)(=O)OC(F)C=C=O | 60 ± 1 | +52 ± 1 | [3,3] sigmatropic shift |
| CS(=O)(O)=CC(=O)/C=C\F | 60 ± 1 | +39 ± 1 | [1,3] hydrogen shift |
| C=S1(=O)CC(=O)CC(F)O1 | 62 ± 1 | +33 ± 1 |  |
| CS(=O)(=O)/C=C(O)/C=C\F | 64 ± 1 | +4 ± 1 | [1,3] hydrogen shift |
| C=S(=O)(O)CC(=O)/C=C\F | 66 ± 1 | +45 ± 1 | [1,3] hydrogen shift |
| C=S1(=O)CC(O)(/C=C\F)O1 | 66 ± 1 | +59 ± 1 |  |
| CS(=O)(=O)CC(O)=C=CF | 71 ± 1 | +26 ± 1 | [1,3] hydrogen shift |
| CS1(=O)=CC(=O)CC(F)O1 | 90 ± 1 | +21 ± 1 |  |

---

CC#C/C=C/C(=O)CN(C)C

| product | barrier (kcal/mol) | reaction energy (kcal/mol) | kind |
|---|---|---|---|
| CC#C/C=C/C(O)=C/N(C)C | 74 ± 1 | +3 ± 1 | [1,3] hydrogen shift |
| CC#CC1CC(=O)CN(C)C1 | 97 ± 1 | -17 ± 1 |  |

---

C#CCCC(=O)C=C

| product | barrier (kcal/mol) | reaction energy (kcal/mol) | kind |
|---|---|---|---|
| C=C=COC(=C)C=C | 52 ± 1 | +21 ± 1 | [3,3] sigmatropic shift |
| CC1C=C=CCC1=O | 55 ± 1 | +6 ± 1 |  |
| C#CCCC(O)=C=C | 73 ± 1 | +26 ± 1 | [1,3] hydrogen shift |
| C=C1CCC(=O)C1=C | 81 ± 1 | -33 ± 1 |  |
| C=C=C1CCC(=C)O1 | 82 ± 2 | +1 ± 1 |  |
| C#CC1CCC(=O)C1 | 93 ± 1 | -16 ± 1 |  |

---

C=CC(=O)Cc1ccncc1

| product | barrier (kcal/mol) | reaction energy (kcal/mol) | kind |
|---|---|---|---|
| C=C/C(O)=C\c1ccncc1 | 62 ± 1 | +7 ± 1 | [1,3] hydrogen shift |
| O=C1CC2=C[C@@H]3N=C[C@H]2C[C@H]13 | 70 ± 1 | +53 ± 1 |  |
| C[C@@H]1C(=O)[C@@H]1c1ccncc1 | 71 ± 2 | +22 ± 1 |  |
| C=C1C(=O)CC2=CCN=CC12 | 84 ± 1 | +16 ± 1 |  |
| C=C[C@@H]1C=C2C=CN=C[C@@H]2O1 | 86 ± 1 | +38 ± 1 |  |
| C1=N[C@@H]2CC=C3CC(=C1)[C@H]2O3 | 88 ± 1 | +55 ± 1 |  |

---

C=CCCC(=O)/C=C\NC(C)=O

| product | barrier (kcal/mol) | reaction energy (kcal/mol) | kind |
|---|---|---|---|
| C=C=O.C=CCCC(=O)CC=N | 83 ± 1 | +51 ± 1 | loss of ketene |

---

C=CC(=O)CC#CC

| product | barrier (kcal/mol) | reaction energy (kcal/mol) | kind |
|---|---|---|---|
| C=Cc1ccc(C)o1 | 57 ± 1 | -33 ± 1 |  |
| C=CC1C=C=C(C)O1 | 66 ± 1 | +39 ± 1 |  |
| C=C/C(O)=C/C#CC | 68 ± 1 | 0 ± 1 | [1,3] hydrogen shift |
| CC1=C=CC(=O)C1C | 78 ± 2 | +23 ± 1 |  |

---

CC(=O)N/C=C\C(=O)CC1CC1

| product | barrier (kcal/mol) | reaction energy (kcal/mol) | kind |
|---|---|---|---|
| CC(=O)/N=C/C=C(\O)CC1CC1 | 13 ± 1 | +11 ± 1 | [1,5] hydrogen shift |
| C.O=C=N/C=C\C(=O)CC1CC1 | 95 ± 1 | +26 ± 1 | loss of methane |